Computed reactions, easiest found (gas phase, no zero-point energy; products apart; closed-shell steps only; from a machine-learned potential, ±0.5 kcal/mol)

Start: C/C=C/C=C/N
- C[C@H]1C=C[C@@H]1N: barrier 40.2 kcal/mol, ΔE = 16.0 kcal/mol  (ring closure (ring of 4))
- CC/C=C\[C]N: barrier 57.7 kcal/mol, ΔE = 34.5 kcal/mol  ([1,4] hydrogen shift)
- C/C=C/CC=N: barrier 67.4 kcal/mol, ΔE = 3.2 kcal/mol  ([1,3] hydrogen shift)
- C=C/C=C\CN: barrier 75.7 kcal/mol, ΔE = 8.6 kcal/mol  ([1,5] hydrogen shift)
- CC/C=C\C=N: barrier 82.3 kcal/mol, ΔE = 1.7 kcal/mol  ([1,5] hydrogen shift)


Start: N/C=C/C=C/CN
- N=CC/C=C/CN: barrier 68.8 kcal/mol, ΔE = 3.5 kcal/mol  ([1,3] hydrogen shift)
- NC/C=C/[C-]=C/[NH3+]: barrier 73.7 kcal/mol, ΔE = 68.8 kcal/mol  ([1,3] hydrogen shift)
- NC/C=C\C1CN1: barrier 78.7 kcal/mol, ΔE = 21.1 kcal/mol


Start: CC(C)(C)/C=C/C=C/N
- CC(C)(C)[C@H]1C=C[C@@H]1N: barrier 41.0 kcal/mol, ΔE = 15.5 kcal/mol  (ring closure (ring of 4))
- CC(C)(C)/C=C/[C-]=C/[NH3+]: barrier 73.8 kcal/mol, ΔE = 69.2 kcal/mol  ([1,3] hydrogen shift)
- CC1(C)CC1/C=C\CN: barrier 75.9 kcal/mol, ΔE = 16.9 kcal/mol


Start: C#C/C=C\C=C\N
- NC1C=C=CC=C1: barrier 38.8 kcal/mol, ΔE = 19.6 kcal/mol  (ring closure (ring of 6))


Start: C#CC/C=C/C=C/N
- N[C@H]1C=C[C@H]2CC2=C1: barrier 47.6 kcal/mol, ΔE = 3.1 kcal/mol
- C#C/C=C/C=C\CN: barrier 71.6 kcal/mol, ΔE = 3.8 kcal/mol  ([1,5] hydrogen shift)
- C#CCC/C=C\C=N: barrier 72.8 kcal/mol, ΔE = 1.5 kcal/mol  ([1,5] hydrogen shift)
- C#CCC/C=C/C=N: barrier 82.4 kcal/mol, ΔE = -0.3 kcal/mol  ([1,5] hydrogen shift)


Start: CC(=O)C/C=C\C=C/N
- CC(=O)CC/C=C\C=N: barrier 32.6 kcal/mol, ΔE = 2.3 kcal/mol  ([1,5] hydrogen shift)
- CC(=O)/C=C/C=C\CN: barrier 44.9 kcal/mol, ΔE = 5.2 kcal/mol  ([1,5] hydrogen shift)
- CC1=CC=CCC(N)O1: barrier 47.0 kcal/mol, ΔE = -2.7 kcal/mol
- C=C=O.C=CC/C=C\N: barrier 75.8 kcal/mol, ΔE = 34.5 kcal/mol  (loss of ketene)


Start: N/C=C/C=C\CCl
- C=C/C=C\C(N)Cl: barrier 26.5 kcal/mol, ΔE = 2.0 kcal/mol  ([1,5] shift of a group)
- N[C@H]1C=C[C@H]1CCl: barrier 38.5 kcal/mol, ΔE = 15.0 kcal/mol  (ring closure (ring of 4))
- NC/C=C\C=C\Cl: barrier 41.9 kcal/mol, ΔE = 7.2 kcal/mol  ([1,5] hydrogen shift)
- NC/C=C\C=C/Cl: barrier 44.9 kcal/mol, ΔE = 6.9 kcal/mol  ([1,5] hydrogen shift)
- N=CC/C=C\CCl: barrier 67.2 kcal/mol, ΔE = 4.5 kcal/mol  ([1,3] hydrogen shift)


Start: N/C=C\C=C\Cl
- N=C/C=C\CCl: barrier 30.0 kcal/mol, ΔE = 1.9 kcal/mol  ([1,5] hydrogen shift)
- N=C[C@H]1C[C@@H]1Cl: barrier 64.8 kcal/mol, ΔE = 8.5 kcal/mol


Start: CC#C/C=C/C=C/N
- CC#C[C@H]1C=C[C@@H]1N: barrier 37.8 kcal/mol, ΔE = 18.8 kcal/mol  (ring closure (ring of 4))
- CC#C/C=C/CC=N: barrier 66.5 kcal/mol, ΔE = 4.8 kcal/mol  ([1,3] hydrogen shift)
- C=C=C=CC/C=C/N: barrier 78.2 kcal/mol, ΔE = 19.1 kcal/mol  ([1,5] hydrogen shift)


Start: N/C=C/C=C\O
- NC/C=C\C=O: barrier 30.2 kcal/mol, ΔE = 0.4 kcal/mol  ([1,5] hydrogen shift)
- N[C@H]1C[C@@H]1C=O: barrier 41.5 kcal/mol, ΔE = 2.5 kcal/mol
- N[C@H]1C=C[C@H]1O: barrier 47.0 kcal/mol, ΔE = 14.9 kcal/mol  (ring closure (ring of 4))
- [NH2+]=C/C=C\C[O-]: barrier 63.8 kcal/mol, ΔE = 43.3 kcal/mol  ([1,2] hydrogen shift)


Start: N/C=C\C=C\C1CCC1
- N=C/C=C\CC1CCC1: barrier 32.3 kcal/mol, ΔE = 2.3 kcal/mol  ([1,5] hydrogen shift)


Start: N/C=C/C=C\S
- NC/C=C\C=S: barrier 28.8 kcal/mol, ΔE = 8.0 kcal/mol  ([1,5] hydrogen shift)